Easiest reactions found, calculated (gas phase, no zero-point energy; products apart; from a machine-learned potential)

{"reactant": "COCC(C)(N)C(C)(O)O", "reactions_kcal_mol": [{"product": "COCC(C)(N)C(C)=O.O", "reaction_energy": 11, "barrier": 45, "error": 1, "type": "loss of water"}, {"product": "C.COCC(C)(N)C(=O)O", "reaction_energy": 1, "barrier": 84, "error": 1, "type": "loss of methane"}, {"product": "CC(=O)O.COCC(C)N", "reaction_energy": 3, "barrier": 88, "error": 1, "type": "loss of acetic acid"}, {"product": "C.COCC(=N)C(C)(O)O", "reaction_energy": 17, "barrier": 90, "error": 2, "type": "loss of methane"}, {"product": "C=O.CC(C)(N)C(C)(O)O", "reaction_energy": 9, "barrier": 94, "error": 2, "type": "loss of formaldehyde"}, {"product": "CC(=N)C(C)(O)O.COC", "reaction_energy": 22, "barrier": 111, "error": 1}, {"product": "C.CC(O)(O)C(C)(N)C=O", "reaction_energy": 0, "barrier": 113, "error": 1, "type": "loss of methane"}]}

{"reactant": "COC1=C=CCC(=O)C1", "reactions_kcal_mol": [{"product": "C=[O+][C-]1C=CCC(=O)C1", "reaction_energy": 3, "barrier": 29, "error": 2, "type": "[1,4] hydrogen shift"}, {"product": "C=C=O.C=CC#COC", "reaction_energy": 35, "barrier": 67, "error": 1, "type": "retro-[4+2] cycloaddition"}, {"product": "COC1=CC(=O)CC=C1", "reaction_energy": -46, "barrier": 70, "error": 1, "type": "[1,3] hydrogen shift"}, {"product": "C=O.O=C1CC#CCC1", "reaction_energy": 29, "barrier": 70, "error": 1, "type": "loss of formaldehyde"}, {"product": "COC1=C=CCC(O)=C1", "reaction_energy": 10, "barrier": 72, "error": 1, "type": "[1,3] hydrogen shift"}, {"product": "CO.O=C1C=C=C=CC1", "reaction_energy": 43, "barrier": 74, "error": 1, "type": "loss of methanol"}, {"product": "COC1=C=CC=C(O)C1", "reaction_energy": 11, "barrier": 76, "error": 1, "type": "[1,3] hydrogen shift"}]}